Calculated reactions, lowest barriers found (gas phase, no zero-point energy; products apart; closed-shell steps only)

# CC[C@H](C)[C@@](O)(OC)C(N)=O
- CCC(C)C(=O)C(N)=O.CO: ΔE 0.52 ± 0.03 eV, activation energy 1.99 ± 0.03 eV  (loss of methanol)
- CCC(C)C(=O)OC.N.[C-]#[O+]: ΔE 0.53 ± 0.03 eV, activation energy 2.29 ± 0.03 eV
- CCC(C)[C]O.CO.N=C=O: ΔE 3.81 ± 0.03 eV, activation energy 3.59 ± 0.03 eV

# CC1=C(O)/C(=C\S)CN1
- CC1=C(O)C2(CN1)CS2: ΔE 0.08 ± 0.03 eV, activation energy 1.63 ± 0.03 eV
- CC1=C(O)C(C=S)CN1: ΔE 0.31 ± 0.03 eV, activation energy 2.77 ± 0.03 eV  ([1,3] hydrogen shift)
- C[C@]12NC/C(=C/S)[C@H]1O2: ΔE 0.66 ± 0.03 eV, activation energy 2.91 ± 0.03 eV
- CC1=C=C(C=S)CN1.O: ΔE 2.21 ± 0.03 eV, activation energy 3.01 ± 0.09 eV  (loss of water)
- CC1=NCC(CS)=C1O: ΔE -0.42 ± 0.03 eV, activation energy 3.50 ± 0.03 eV  ([1,5] hydrogen shift)

# C/C=C/C#CC(C)(N)OC
- C/C=C/C=C=C(C)N.C=O: ΔE 0.49 ± 0.03 eV, activation energy 1.95 ± 0.03 eV  (loss of formaldehyde)
- C/C=C/C#CC(C)=N.CO: ΔE 0.54 ± 0.03 eV, activation energy 2.29 ± 0.03 eV  (loss of methanol)
- C=C(C#C/C=C/C)OC.N: ΔE 0.69 ± 0.03 eV, activation energy 3.20 ± 0.03 eV  (loss of ammonia)
- C#C/C=C/C.COC(C)=N: ΔE 0.39 ± 0.03 eV, activation energy 3.42 ± 0.09 eV

# FC(F)(F)Oc1nccc(C2CC2)n1
- C/C=C/c1ccnc(OC(F)(F)F)n1: ΔE -0.33 ± 0.04 eV, activation energy 2.79 ± 0.10 eV
- C=CCc1ccnc(OC(F)(F)F)n1: ΔE -0.07 ± 0.04 eV, activation energy 2.85 ± 0.04 eV
- C=C(C)c1ccnc(OC(F)(F)F)n1: ΔE -0.28 ± 0.04 eV, activation energy 3.37 ± 0.10 eV

# C=Cc1ccnc(C(C)=O)n1
- C=Cc1ccnc(C(=C)[O-])[nH+]1: ΔE 2.14 ± 0.03 eV, activation energy 2.33 ± 0.04 eV  ([1,4] hydrogen shift)

# CCC(C)(N=O)C1=CB1
- CCC(C)=C=CBN=O: ΔE -0.33 ± 0.09 eV, activation energy 1.64 ± 0.03 eV
- C/C(=N\O)C1=CB1.C=C: ΔE 0.40 ± 0.03 eV, activation energy 2.03 ± 0.03 eV  (loss of ethylene)
- C/C(N=O)=C1/BC1.C=C: ΔE 1.98 ± 0.03 eV, activation energy 3.05 ± 0.03 eV  (loss of ethylene)